Isomers by computed energy, kcal/mol (gas phase, no zero-point energy; best shapes found)

isomer,energy
Cc1cc(=O)[nH][nH]1,0.0
C=C1CC(=O)NN1,13.4 ± 0.5
CC1=N[NH2+]C([O-])=C1,18.9 ± 0.5
NNC1=CC(=O)C1,33.9 ± 0.5
NN=C1CC(=O)C1,34.0 ± 0.5
CC1=CC(=O)N1N,36.6 ± 0.5
C=C(C=C=O)NN,39.6 ± 0.5
C=C(/C=C/[O-])N=[NH2+],76.1 ± 2.1

isomer,energy
C=C(SC)/C(C)=N/O,0.0
C=C(SC)/C(C)=N\O,1.5 ± 0.6
C=C(SC)/C(C)=[NH+]\[O-],9.1 ± 0.6
C=C(SC)C(C)N=O,18.1 ± 0.6

isomer,energy
CN/C(C)=N/C#N,0.0
C/N=C(\C)NC#N,11.1 ± 0.5
C=C(N=C=N)NC,23.3 ± 0.5

isomer,energy
C=C1CCCC1(F)Cl,0.0
C=CC(F)(Cl)C(=C)C,17.7 ± 0.6
C=CC/C(C)=C(/F)Cl,19.8 ± 0.6
C=CC/C(C)=C(\F)Cl,20.0 ± 0.6